Isomers by computed energy, kJ/mol (electronic energies, gas phase; best shapes found; from a machine-learned potential, ±3 kJ/mol)

ClC1=C(Cl)C(Br)NC=N1 < ClC1=NCNC(Br)=C1Cl < ClC1=C(Cl)C(Br)=NCN1 < C=N/C(Cl)=C(/Cl)C(=N)Br
0, 52, 53, 119